Computed reactant, transition state and product (electronic energies, gas phase; ±0.3 kcal/mol)

C=CC(C=O)C(=O)O → C=C/C=C/O.O=C=O (loss of carbon dioxide)

14
reactant, positions in Å
C -0.42 -0.95 -1.69
C 0.43 -0.06 -1.16
C 0.60 0.19 0.32
C 0.08 -0.99 1.09
O -0.95 -1.01 1.74
C 0.00 1.57 0.64
O 0.57 2.57 0.29
O -1.17 1.60 1.27
H -0.49 -1.05 -2.76
H -1.06 -1.57 -1.08
H 1.04 0.57 -1.80
H 1.67 0.27 0.52
H 0.70 -1.90 1.02
H -1.41 0.69 1.53

14
transition state, 25.3 kcal/mol above the reactant
C 0.17 -0.77 -1.95
C 0.91 -0.14 -1.05
C 0.46 0.12 0.34
C -0.20 -0.93 1.02
O -0.73 -0.77 2.16
C -0.70 1.52 0.50
O -0.78 2.15 -0.50
O -1.10 1.56 1.68
H 0.54 -0.95 -2.95
H -0.84 -1.11 -1.73
H 1.89 0.23 -1.32
H 1.18 0.64 0.97
H -0.35 -1.90 0.55
H -0.86 0.29 2.23

14
product, -5.6 kcal/mol relative to the reactant
C 0.74 -0.64 -2.06
C 1.39 -0.41 -0.91
C 0.75 -0.22 0.39
C -0.33 -0.91 0.78
O -0.99 -0.76 1.95
C -1.75 1.97 0.69
O -2.41 1.66 -0.21
O -1.09 2.29 1.60
H 1.28 -0.82 -2.97
H -0.34 -0.64 -2.10
H 2.47 -0.35 -0.93
H 1.20 0.49 1.08
H -0.77 -1.68 0.16
H -0.58 -0.05 2.46

Bond lengths, start to saddle to product (Å; atoms in order): C3-C6 1.53, 1.82, 3.33; O8-H14 0.98, 1.39, 2.54; O5-H14 1.77, 1.07, 0.96